Computed reactions, easiest found (electronic energies, gas phase; reactants and products apart; closed-shell steps only)

Start: O=C=C(S)NO
* N=C(S)C(=O)O, activation energy 33.3 ± 0.5 kcal/mol, ΔE = -67.5 ± 0.4 kcal/mol  ([1,3] shift of a group)
* O=C=C([S-])[NH2+]O, activation energy 37.9 ± 0.4 kcal/mol, ΔE = +22.0 ± 0.5 kcal/mol  ([1,3] hydrogen shift)
* O=C1SC1NO, activation energy 44.0 ± 0.4 kcal/mol, ΔE = -7.2 ± 0.4 kcal/mol
* O=C/C(S)=N/O, activation energy 52.0 ± 0.4 kcal/mol, ΔE = -24.3 ± 0.4 kcal/mol  ([1,3] hydrogen shift)
* N=O.OC#CS, activation energy 61.0 ± 0.4 kcal/mol, ΔE = +56.2 ± 0.4 kcal/mol
* O=C1ONC1S, activation energy 64.5 ± 0.5 kcal/mol, ΔE = -18.0 ± 0.4 kcal/mol

Start: O=[N+]([O-])C(CCO)c1ccccc1
* [O-]/[N+](O)=C(\CCO)c1ccccc1, activation energy 70.1 ± 0.9 kcal/mol, ΔE = +10.1 ± 0.9 kcal/mol  ([1,3] hydrogen shift)

Start: N#C/C=C/c1ccncc1.[SiH4]
* N#C/C=C/C1=CCN=CC1[SiH3], activation energy 41.4 ± 0.8 kcal/mol, ΔE = -1.0 ± 0.8 kcal/mol  (addition)
* N#CC/C=C1/C=CN=CC1[SiH3], activation energy 43.2 ± 0.8 kcal/mol, ΔE = -0.5 ± 0.8 kcal/mol  (addition)
* [SiH3]N=C=CCc1ccncc1, activation energy 48.5 ± 0.8 kcal/mol, ΔE = -16.6 ± 0.8 kcal/mol  (addition)
* [SiH3]/N=C/C=C/c1ccncc1, activation energy 50.6 ± 0.8 kcal/mol, ΔE = -23.6 ± 0.8 kcal/mol  (addition)
* N=C=CC([SiH3])c1ccncc1, activation energy 58.2 ± 0.8 kcal/mol, ΔE = -1.1 ± 0.8 kcal/mol  (addition)
* N#CC([SiH3])/C=C1\C=CN=CC1, activation energy 66.6 ± 0.8 kcal/mol, ΔE = +1.7 ± 0.8 kcal/mol  (addition)